Lowest calculated barriers found (electronic energies, gas phase; reactants and products apart; closed-shell steps only)

Reactions of CCC1(CC)OC1O

| product | barrier (kcal/mol) | reaction energy (kcal/mol) |
|---|---|---|
| CCC(O)(C=O)CC | 42 ± 1 | -17 ± 1 |
| CCC(CC)C(=O)O | 55 ± 2 | -38 ± 1 |
| C/C=C(\CC)C(O)O | 55 ± 1 | -10 ± 1 |
| CCC(=O)C(O)CC | 55 ± 1 | -22 ± 1 |
| CCC1(C(O)O)CC1 | 58 ± 1 | -5 ± 1 |

* * *

Reactions of C[Si]1(C)CCC1

| product | barrier (kcal/mol) | reaction energy (kcal/mol) |
|---|---|---|
| C=C.C=[Si](C)C | 64 ± 1 | 50 ± 1 |
| C=C[Si](C)(C)C | 78 ± 2 | -4 ± 1 |
| C=[Si](C)CCC | 80 ± 1 | 27 ± 1 |
| C.C=[Si]1CCC1 | 94 ± 1 | 52 ± 1 |
| CCC=[Si](C)C | 98 ± 1 | 26 ± 1 |
| C.C[Si@]12C[C@H]1C2 | 104 ± 1 | 44 ± 1 |

* * *

Reactions of C#CCl.C1=CB2CC2C1

| product | barrier (kcal/mol) | reaction energy (kcal/mol) |
|---|---|---|
| C=C(Cl)[C@@H]1C=C[C@@H]2CB21 | 36 ± 1 | -46 ± 1 |

* * *

Reactions of N=C1NC=CC1N

| product | barrier (kcal/mol) | reaction energy (kcal/mol) |
|---|---|---|
| N[C@@]12NC=C[C@@H]1N2 | 53 ± 1 | 20 ± 1 |
| NC1=NC=CC1N | 53 ± 1 | -2 ± 1 |
| N=C/C=C(/N)C=N | 55 ± 1 | 10 ± 1 |
| C=CNC(=N)C=N | 70 ± 1 | 13 ± 1 |

* * *

Reactions of CC[C@@H]1[C@@H](N=N)[C@@]1(C)O

| product | barrier (kcal/mol) | reaction energy (kcal/mol) |
|---|---|---|
| CCC(/C=N\N)C(C)=O | 7 ± 1 | -24 ± 1 |
| CCC(/C=N/N)C(C)=O | 35 ± 1 | -23 ± 1 |
| CC[C@@H]1NN=C[C@@]1(C)O | 44 ± 1 | -26 ± 1 |
| C=C(O)C(/C=N/N)CC | 46 ± 1 | -12 ± 1 |
| C/C=C\C(C)(O)/C=N/N | 52 ± 1 | -8 ± 1 |
| C/C=C/C(C)(O)/C=N/N | 52 ± 1 | -11 ± 1 |

* * *

Reactions of S=C(Cl)SN1[SiH2]C[SiH2]S1

| product | barrier (kcal/mol) | reaction energy (kcal/mol) |
|---|---|---|
| S=CSN1[SiH2]C[SiH](Cl)S1 | 50 ± 1 | -33 ± 1 |
| S=CSN1S[SiH2]C[SiH]1Cl | 53 ± 1 | -34 ± 1 |